Loss of isocyanic acid, calculated (gas phase, electronic energies; products apart, ions in contact; closed-shell steps only; ±3 kJ/mol)

(reaction energy; kJ/mol)
O=C=NN1C=CNC1 → C1=NCN=C1.N=C=O: -135
C/C(=[O+]\C(C)(C)C)C(N)=O → C/C=[O+]\C(C)(C)C.N=C=O: 44
CP(F)/C=C(\Cl)C(N)=O → CP(F)/C=C\Cl.N=C=O: 77
COC(C)(CO)C(N)=O → COC(C)CO.N=C=O: 78
CCC1(Br)CN1OC#N → CCC1(Br)C=N1.N=C=O: -159